Lowest calculated barriers found (gas phase, electronic energies; reactants and products apart; closed-shell steps only)

Start: C/C=C(/CN)C(CO)OC=O

| product | barrier (kJ/mol) | reaction energy (kJ/mol) | kind |
|---|---|---|---|
| CC(OC=O)/C(=C/CO)CN | 190 ± 3 | +6 ± 3 | [3,3] sigmatropic shift |
| CC(OC=O)/C(=C\CO)CN | 207 ± 3 | +14 ± 3 | [3,3] sigmatropic shift |
| C/C=C\C(CO)OC=O.C=N | 444 ± 3 | +106 ± 3 |  |


Start: CCS/C(C)=C(/C)SC

| product | barrier (kJ/mol) | reaction energy (kJ/mol) | kind |
|---|---|---|---|
| C=C.CSC(C)C(C)=S | 201 ± 3 | +86 ± 3 | loss of ethylene |
| C=C=C(C)SC.CCS | 354 ± 3 | +142 ± 3 |  |


Start: COBN1CSNNC1=O

| product | barrier (kJ/mol) | reaction energy (kJ/mol) | kind |
|---|---|---|---|
| COBN1CSNN=C1O | 193 ± 3 | +44 ± 3 | [1,3] hydrogen shift |
| COBN1C[NH+]([S-])NC1=O | 255 ± 9 | +53 ± 3 | [1,2] shift of a group |
| COBN(C=S)C(=O)NN | 274 ± 9 | -17 ± 3 |  |
| BN1CSNNC1=O.C=O | 302 ± 3 | +240 ± 3 | loss of formaldehyde |
| COBNCSNN=C=O | 357 ± 3 | +77 ± 3 |  |


Start: O=C(C#CF)C1CO1

| product | barrier (kJ/mol) | reaction energy (kJ/mol) | kind |
|---|---|---|---|
| C=COC(F)=C=C=O | 189 ± 2 | -149 ± 2 |  |
| O=C1C2=C(F)OCC12 | 199 ± 9 | -50 ± 2 |  |
| O=CCC(=O)C#CF | 240 ± 9 | -89 ± 2 |  |
| O=C(F)C#CC1CO1 | 250 ± 3 | -119 ± 2 | [1,3] shift of a group |
| CC(=O)C(=O)C#CF | 269 ± 9 | -106 ± 2 |  |
| O/C(C#CF)=C1\CO1 | 302 ± 2 | +87 ± 2 | [1,3] hydrogen shift |


Start: C=COCOC1CN1

| product | barrier (kJ/mol) | reaction energy (kJ/mol) | kind |
|---|---|---|---|
| C1=NC1.C=COCO | 272 ± 2 | +100 ± 2 |  |
| C=COCOC(C)=N | 276 ± 9 | -135 ± 2 |  |
| C=COCOCN=C | 311 ± 2 | -44 ± 2 |  |
| C=O.O=CCC1CN1 | 342 ± 2 | -8 ± 2 | loss of formaldehyde |
| C1=CN1.C=COCO | 369 ± 2 | +240 ± 2 |  |


Start: C=C(C)OCC.CC(C)(Br)C=N

| product | barrier (kJ/mol) | reaction energy (kJ/mol) | kind |
|---|---|---|---|
| C=C(CNCC(C)(C)Br)OCC | 204 ± 4 | -48 ± 4 | addition |
| CCO[C@@]1(C)CNC[C@@](C)(Br)C1 | 431 ± 10 | -120 ± 4 |  |